Calculated reactions, lowest barriers found (electronic energies, gas phase; products apart; closed-shell steps only)

reaction, barrier, reaction energy (kcal/mol)
O=S(=O)(O)Oc1ccc(CO)cc1 >> O=S(=O)=O.OCc1ccc(O)cc1  37 ± 1  21 ± 1
O=S(=O)(O)Oc1ccc(CO)cc1 >> C=O.O=S(=O)(O)Oc1ccccc1  91 ± 1  18 ± 1
CC(=O)Oc1ccc(OC(C)=O)cc1 >> C=C=O.CC(=O)Oc1ccc(O)cc1  70 ± 1  34 ± 1
CC(=O)Oc1ccc(OC(C)=O)cc1 >> C=C(O)Oc1ccc(OC(C)=O)cc1  75 ± 1  24 ± 1
NC(=O)c1ccc(C2CCC2)cc1 >> C=CC(C)c1ccc(C(N)=O)cc1  79 ± 2  -4 ± 1
NC(=O)c1ccc(C2CCC2)cc1 >> N=C=O.c1ccc(C2CCC2)cc1  80 ± 1  18 ± 1
NC(=O)c1ccc(C2CCC2)cc1 >> N=C1OC12C=CC(C1CCC1)=CC2  81 ± 1  68 ± 1